Calculated barriers (gas phase, electronic energies; relative to separate molecules; from a machine-learned potential, ±0.6 kcal/mol)

reaction, barrier (kcal/mol)
C=COC.OCCCF>>COC(C)OCCCF,45.0
C=COC.OCCCF>>COCCOCCCF,63.8
C=COC.OCCCF>>COC(F)CCCCO,77.8
C=COC.OCCCF>>COC(O)CCCCF,87.9
C=COC.OCCCF>>CO[C@H](C)[C@@H](CO)CF,88.6